Isomers by computed energy, kJ/mol (gas phase, electronic energies; best shapes found; from a machine-learned potential)

C#CC/C([O-])=C/c1ccncc1 < O=C1C[C-]=CC1c1ccncc1 < [C-]1=CO/C(=C\c2ccncc2)C1 < C#COC(=C)C=C1C=C[N-]C=C1 < C#CC/C(O)=C/c1c[c-]ncc1 < C#CCC(=[CH-])Oc1ccncc1
0, 76 ± 4, 99 ± 4, 184 ± 4, 274 ± 4, 279 ± 4

CC[C@H]1CC[C@@]1(C)OC=O < C=C1O[C@@H](O)CC[C@H]1CC < C[C@@]12CC[C@@H]1CC[C@H](O)O2 < C[C@@]1(O)CC[C@@H]1CCC=O
0, 1 ± 2, 13 ± 2, 46 ± 2

O=C(F)C1=CCNS1 < N=CCC(=S)C(=O)F < [O-]/C(F)=C1/CCN=[S+]1 < [O-]/C(F)=C1\C=CN[SH+]1 < [O-]/C(F)=C1\C=C[NH2+]S1
0, 18 ± 2, 61 ± 2, 152 ± 2, 159 ± 2

ClC[SiH2]OC1CS1 < Cl[SiH2]COC1CS1 < [SiH3][C@@H](Cl)O[C@H]1CS1 < C=C(S)OC([SiH3])Cl < [SiH3]SC[CH-]/[O+]=C/Cl
0, 14 ± 2, 161 ± 2, 172 ± 2, 310 ± 9

C=C([O-])CC(F)(F)F < C=C(O)[CH-]C(F)(F)F < [CH-]=C(O)CC(F)(F)F
0, 77 ± 2, 172 ± 2

C/C(F)=N/CC#CP < C=C(F)NCC#CP < C=C(F)N1C/C1=C\P < CC(F)N1CC1=C=P < C/C(F)=[NH+]/CC#C[PH-]
0, 44 ± 2, 92 ± 2, 104 ± 2, 190 ± 2